Lowest calculated barriers found (electronic energies, gas phase; relative to separate molecules; products apart, ions in contact; closed-shell steps only; from a machine-learned potential)

reactant: C/C=C/C(C)(N)S
product: C/C=C/C(C)([NH3+])[S-]
reaction energy: 22 ± 1 kcal/mol
barrier: 33 ± 1 kcal/mol

reactant: C/C=C/C(C)(N)S
product: C/C=C/C(C)=N.S
reaction energy: 12 ± 1 kcal/mol
barrier: 36 ± 1 kcal/mol

reactant: C/C=C/C(C)(N)S
product: CC[C@@H]1S[C@@]1(C)N
reaction energy: -5 ± 1 kcal/mol
barrier: 58 ± 1 kcal/mol

reactant: C/C=C/C(C)(N)S
product: C=CC.CC(N)=S
reaction energy: 7 ± 1 kcal/mol
barrier: 71 ± 1 kcal/mol

reactant: C/C=C/C(C)(N)S
product: CC[C@@H]1N[C@]1(C)S
reaction energy: 11 ± 1 kcal/mol
barrier: 80 ± 1 kcal/mol

reactant: N[C@@]12C[C@@H]1C=N2.O=c1[nH]cno1
product: N[C@@]12C[C@@H]1C=[NH+]2.[O-]c1ncno1
reaction energy: 7 ± 1 kcal/mol
barrier: 12 ± 1 kcal/mol

reactant: CC[C@@]1(N)CC=CN(N)[C@H]1N
product: CCC(N)(C=N)C/C=C\NN
reaction energy: 17 ± 1 kcal/mol
barrier: 63 ± 1 kcal/mol

reactant: CCO/C=C/C=N
product: C=C.N=CCC=O
reaction energy: 17 ± 1 kcal/mol
barrier: 53 ± 1 kcal/mol

reactant: CCO/C=C/C=N
product: CCC(C=N)C=O
reaction energy: -9 ± 1 kcal/mol
barrier: 74 ± 2 kcal/mol

reactant: CCO/C=C/C=N
product: C#N.C=COCC
reaction energy: 14 ± 1 kcal/mol
barrier: 100 ± 2 kcal/mol

reactant: OC1=CSOO1
product: O=[S+]/C=C(\[O-])O
reaction energy: -84 ± 1 kcal/mol
barrier: 1 ± 1 kcal/mol

reactant: CNSC(=C=S)C(=S)C(C)Br
product: CC(Br)C1=C(C=S)SNCS1
reaction energy: -13 ± 1 kcal/mol
barrier: 39 ± 1 kcal/mol

reactant: CNSC(=C=S)C(=S)C(C)Br
product: C=N.CC(Br)C1=C(C=S)SS1
reaction energy: 5 ± 1 kcal/mol
barrier: 39 ± 1 kcal/mol

reactant: CNSC(=C=S)C(=S)C(C)Br
product: CC(Br)C(=S)C#CS.CN=S
reaction energy: 56 ± 2 kcal/mol
barrier: 53 ± 1 kcal/mol

reactant: ClC=C(Cl)Cl.FC1NOC1=S
product: FC1=C(SC(Cl)C(Cl)Cl)ON1
reaction energy: -1 ± 1 kcal/mol
barrier: 45 ± 1 kcal/mol

reactant: C/N=N/S.CC(=O)/C=C/S
product: CC(=O)C(C=S)N(C)NS
reaction energy: -2 ± 1 kcal/mol
barrier: 20 ± 1 kcal/mol

reactant: C/N=N/S.CC(=O)/C=C/S
product: C/C(O)=C/C(S)C/N=N/S
reaction energy: -13 ± 1 kcal/mol
barrier: 39 ± 1 kcal/mol

reactant: CNCPC(Cl)C(C)C
product: C[NH2+]C/P=C/C(C)C.[Cl-]
reaction energy: 3 ± 1 kcal/mol
barrier: 41 ± 1 kcal/mol

reactant: CNCPC(Cl)C(C)C
product: C=[PH](NC)C(Cl)C(C)C
reaction energy: 13 ± 1 kcal/mol
barrier: 74 ± 1 kcal/mol

reactant: CNCPC(Cl)C(C)C
product: C[NH2+][CH-]PC(Cl)C(C)C
reaction energy: 45 ± 1 kcal/mol
barrier: 74 ± 1 kcal/mol

reactant: CNCPC(Cl)C(C)C
product: C/N=C/PC(Cl)C(C)C.[H][H]
reaction energy: 30 ± 1 kcal/mol
barrier: 82 ± 2 kcal/mol

reactant: CNCPC(Cl)C(C)C
product: C.CC(C)C(Cl)PC=N
reaction energy: 11 ± 1 kcal/mol
barrier: 90 ± 1 kcal/mol

reactant: NC/C(CC(F)=S)=N\N
product: N/C=C(\CC(F)[S-])N=[NH2+]
reaction energy: 39 ± 2 kcal/mol
barrier: 54 ± 2 kcal/mol

reactant: NC/C(CC(F)=S)=N\N
product: NCC1=CC(F)SN1N
reaction energy: 8 ± 1 kcal/mol
barrier: 57 ± 1 kcal/mol

reactant: NC/C(CC(F)=S)=N\N
product: F.NC/C(C=C=S)=N\N
reaction energy: 17 ± 1 kcal/mol
barrier: 66 ± 1 kcal/mol

reactant: CCC(C)C1=C(C)SCCC1
product: C=C.C=C(C(C)=S)C(C)CC
reaction energy: 42 ± 1 kcal/mol
barrier: 59 ± 1 kcal/mol

reactant: CCC(C)C1=C(C)SCCC1
product: C=CC[C@@H](C(C)=S)[C@H](C)CC
reaction energy: 20 ± 1 kcal/mol
barrier: 76 ± 1 kcal/mol

reactant: CCC(C)C1=C(C)SCCC1
product: C=C=C(CCCS)C(C)CC
reaction energy: 34 ± 1 kcal/mol
barrier: 87 ± 1 kcal/mol

reactant: C=C1ON(C)CC1C=O
product: C=NCC(C=O)C(C)=O
reaction energy: -35 ± 1 kcal/mol
barrier: 33 ± 2 kcal/mol

reactant: C=C1ON(C)CC1C=O
product: C=C1ON(C)C/C1=C\O
reaction energy: 6 ± 1 kcal/mol
barrier: 68 ± 1 kcal/mol

reactant: C=C1ON(C)CC1C=O
product: C=C1ON2C[C@@H](O)[C@H]1C2
reaction energy: -5 ± 1 kcal/mol
barrier: 81 ± 1 kcal/mol